Computed reactions and their energies (gas phase, electronic energies; products apart; closed-shell steps only; ±0.6 kcal/mol)

# C=CC(=S)C(C)(C)C#N
1. CC(C)(C#N)C1=CCS1; reaction energy 0.4 kcal/mol  (ring closure (ring of 4))
2. CC(C)=C=NCC=C=S; reaction energy 34.4 kcal/mol  ([3,3] sigmatropic shift)
3. C=C=C=S.CC(C)=C=N; reaction energy 64.0 kcal/mol
4. CC1(C#N)CCCC1=S; reaction energy -16.9 kcal/mol

# CNC1=NOC(N)=CC1
1. C/N=C1\CC=C(N)ON1; reaction energy 9.2 kcal/mol  ([1,3] hydrogen shift)
2. CNC1=NOC(=N)CC1; reaction energy -6.8 kcal/mol  ([1,3] hydrogen shift)
3. CN/C(CC=C=N)=N/O; reaction energy 20.7 kcal/mol
4. CN1N=C1CCC(N)=O; reaction energy 4.2 kcal/mol
5. C/C=C(/N)ON=C=NC; reaction energy 32.7 kcal/mol

# C=C1O[C@@]2(C)S[C@@H]12
1. CC(=S)C1CC1=O; reaction energy -3.8 kcal/mol
2. C=C=CSC(C)=O; reaction energy -14.8 kcal/mol
3. C=C1OC(C)C1=S; reaction energy -8.2 kcal/mol
4. C=C1OC(C)=C1S; reaction energy -0.1 kcal/mol
5. C=C1SC1C(C)=O; reaction energy -17.9 kcal/mol
6. C=C1OC(=C)C1S; reaction energy -1.5 kcal/mol